Reactions found by calculation (gas phase, no zero-point energy; reactants and products apart; closed-shell steps only; ±3 kJ/mol)

C(N=[NH:4])=[CH2:3].N[C:1](CBr)=[S:2]>>N[C:1]1(CBr)[S:2][CH2:3]C=N[NH:4]1
formed C1-N4, S2-C3
barrier 65 kJ/mol; energy change -101 kJ/mol

BrCC([NH2:1])=[S:2].N=N[CH:4]=[CH2:3]>>N=N[CH2:4][CH2:3][S:2]C(CBr)=[NH:1]
broken N1-H5; formed S2-C3, H5-C4
barrier 135 kJ/mol; energy change -37 kJ/mol

BrCC([NH2:1])=[S:2].C=C[N:3]=[NH:4]>>C=C[N:3]([S:2]C(CBr)=[NH:1])[NH2:4]
broken N1-H5; formed S2-N3, H5-N4
barrier 144 kJ/mol; energy change 5 kJ/mol

C=[CH:3]N=[NH:4].N[C:1](CBr)=[S:2]>>C=[C:3]=N[NH:4][C:1](N)(CBr)[SH:2]
broken C3-H5; formed C1-N4, S2-H5
barrier 168 kJ/mol; energy change 15 kJ/mol

N=N[CH:3]=[CH2:2].S=C(CBr)[NH2:1]>>N=N[CH:3]([NH:1]C(=S)CBr)[CH3:2]
broken N1-H4; formed N1-C3, H4-C2
barrier 290 kJ/mol; energy change -87 kJ/mol

N=[C:1]=C(Cl)/C(OC=O)=[CH:2]\SN>>N=[C:1]1C(Cl)=C(OC=O)[CH:2]1SN
formed C1-C2
barrier 100 kJ/mol; energy change -35 kJ/mol

NS/C=[C:2](\C(Cl)=C=[NH:1])[O:3]C=[O:4]>>C(=[O:3])[OH:4].NSC=[C:2]=C(Cl)C#[N:1]
broken N1-H5, C2-O3; formed O4-H5
barrier 137 kJ/mol; energy change 9 kJ/mol

N=[C:1]=C(Cl)/[C:2](=C\SN)[O:3]C=[O:4]>>N=[C:1](C(Cl)=[C:2]=CSN)[O:4]C=[O:3]
broken C2-O3; formed C1-O4
barrier 144 kJ/mol; energy change -34 kJ/mol

N=C=C(Cl)/[C:1](=[CH:2]\SN)[O:3]C=[O:4]>>C(=[O:3])[OH:4].N=C=C(Cl)[C:1]#[C:2]SN
broken C1-O3, C2-H5; formed O4-H5
barrier 218 kJ/mol; energy change 102 kJ/mol

N=[C:1]=C(Cl)/[C:2](=C\SN)[O:3][CH:4]=O>>N=[CH:1]C(Cl)=[C:2]=CSN.O=[C:4]=[O:3]
broken C2-O3, C4-H5; formed C1-H5
barrier 259 kJ/mol; energy change -83 kJ/mol

C1NOC([OH:3])[C:2]1=[NH:1]>>C1NO[C@@H]2[C@@:2]1([NH2:1])[O:3]2
broken O3-H4; formed N1-H4, C2-O3
barrier 172 kJ/mol; energy change 42 kJ/mol

N=C1CN[O:1][CH:2]1[OH:3]>>N=C(CN[OH:1])[CH:2]=[O:3]
broken O1-C2, O3-H4; formed O1-H4
barrier 191 kJ/mol; energy change 19 kJ/mol

N=C1C(O)[O:3][NH:2][CH2:1]1>>N=C(C(O)[OH:3])[CH:1]=[NH:2]
broken C1-H4, N2-O3; formed O3-H4
barrier 305 kJ/mol; energy change -138 kJ/mol

N=[C:1]1[CH2:2][NH:3][O:4][CH:5]1O>>N=[C:1]=[CH:2][NH2:3].O[CH:5]=[O:4]
broken C1-C5, C2-H6, N3-O4; formed N3-H6
barrier 313 kJ/mol; energy change -57 kJ/mol

OC1O[NH:3]C[C:2]1=[NH:1]>>O[C@@H]1O[N:3]2C[C@:2]12[NH2:1]
broken N3-H4; formed N1-H4, C2-N3
barrier 375 kJ/mol; energy change 100 kJ/mol

N#CC1(O)O[NH:1]1.O=[C:2]1OC(F)[NH:3]1>>N#C[C@@]1(O)O[N:1]1[C:2](=O)O[C@@H](F)[NH2:3]
broken N1-H4, C2-N3; formed N1-C2, H4-N3
barrier 213 kJ/mol; energy change -67 kJ/mol